Computed barriers for different R in [R]C1C=CCC=C1 (electronic energies, gas phase; closed-shell steps only; lowest routes found; machine-learned potential, ±0.5 kcal/mol)

R = difluoromethyl: FC(F)C1C=CCC=C1 → FC(F)[C@@H]1[C@@H]2C=CC[C@@H]21

| R | barrier (kcal/mol) | reaction energy (kcal/mol) |
|---|---|---|
| mercapto | 60 | +14 |
| methylthio | 62 | +14 |
| tert-butyl | 64 | +17 |
| fluoromethyl | 65 | +12 |
| methyl | 65 | +12 |
| oxiranyl | 65 | +12 |
| difluoromethyl | 66 | +13 |
| cyclobutyl | 66 | +12 |
| dihydroxyboryl | 67 | +14 |
| aminomethyl | 67 | +13 |
| silyl | 68 | +12 |